Lowest calculated barriers found (electronic energies, gas phase; relative to separate molecules; ±1.1 kcal/mol)

From C=CC=C.O=C1C=C(c2cccs2)C(=O)O1
1. O=C1OC(=O)[C@@]2(c3cccs3)CC=CC[C@@H]12; Ea = 16.1 kcal/mol   reaction energy -35.4 kcal/mol  ([4+2] cycloaddition)
2. O=C1OC2(C=C1c1cccs1)CC=CCO2; Ea = 32.4 kcal/mol   reaction energy -15.7 kcal/mol  ([4+2] cycloaddition)